Loss of methanethiol: 4 computed examples (gas phase, electronic energies; products apart; closed-shell steps only; ±0.6 kcal/mol)

(barrier, reaction energy; kcal/mol)
- CSCC(Cl)Cl → C=C(Cl)Cl.CS: 80.9, 24.3
- CSC1(C)CC[SiH2]O1 → C=C1CC[SiH2]O1.CS: 57.7, 24.9
- CSCC(C)/C=C/O → C=C(C)/C=C/O.CS: 69.6, 16.8
- C=NC(SC)C(=C=CO)SC → C=NC(C#CC=O)SC.CS: 44.2, 19.7